Computed reactions, easiest found (gas phase, electronic energies; reactants and products apart; closed-shell steps only; from a machine-learned potential, ±0.8 kcal/mol)

C=C=C=C(C#N)C(=O)OC=O
→ C=C=C=C(C#N)C(=O)O.[C-]#[O+]: Ea = 29.7 kcal/mol   reaction energy -0.9 kcal/mol
→ C=C=C(OC=O)C(=C=O)C#N: Ea = 30.6 kcal/mol   reaction energy 7.8 kcal/mol
→ C=C=CC(=C=O)C#N.O=C=O: Ea = 52.2 kcal/mol   reaction energy -16.6 kcal/mol
→ C=C=C=C(C#N)C=O.O=C=O: Ea = 59.6 kcal/mol   reaction energy -9.1 kcal/mol

* * *

COCO[SiH](N)CN
→ C=O.CO[SiH](N)CN: Ea = 33.1 kcal/mol   reaction energy 17.1 kcal/mol

* * *

C=C([SiH3])NO.CC#CSNS
→ C/C=C(/C/C([SiH3])=N\O)SNS: Ea = 28.8 kcal/mol   reaction energy -48.0 kcal/mol
→ C=C=C(SNS)C(C)([SiH3])NO: Ea = 37.9 kcal/mol   reaction energy -21.2 kcal/mol

* * *

CO[C@H]1CC[C@@H]1/N=C(\Cl)Br
→ COCC/C=C/N=C(\Cl)Br: Ea = 66.6 kcal/mol   reaction energy -1.9 kcal/mol

* * *

N=C(N)C(=O)F.NC12CN1O2
→ N=C(N)[C@](O)(F)N[C@@]12CN1O2: Ea = 37.4 kcal/mol   reaction energy -6.0 kcal/mol
→ NC(N)(NC12CN1O2)C(=O)F: Ea = 44.0 kcal/mol   reaction energy -6.5 kcal/mol

* * *

CC(C)=C(N)C(=O)O
→ CC(C)C(=[NH2+])C(=O)[O-]: Ea = 39.2 kcal/mol   reaction energy 12.5 kcal/mol
→ CC(C)=CN.O=C=O: Ea = 80.4 kcal/mol   reaction energy -3.4 kcal/mol